Computed reactions and their energies (gas phase, no zero-point energy; relative to separate molecules; closed-shell steps only; ±0.5 kcal/mol)

Reactions of C=Cc1ccccc1.OO
  CC(OO)c1ccccc1   reaction energy -20 kcal/mol
  OOC/C=C1/C=CC=CC1   reaction energy +14 kcal/mol
  C=CC1=CC=CCC1OO   reaction energy +13 kcal/mol